Lowest calculated barriers found (electronic energies, gas phase; products apart; closed-shell steps only; from a machine-learned potential)

{
 "reactant": "C=C(C)CC(O)C(N)=O",
 "reactions_kj_mol": [
  {
   "product": "C=C(C)CC(O)C(=N)O",
   "reaction_energy": 53,
   "barrier": 209,
   "error": 3,
   "type": "[1,3] hydrogen shift"
  },
  {
   "product": "C=C(C)CC=O.N.[C-]#[O+]",
   "reaction_energy": 134,
   "barrier": 259,
   "error": 3
  },
  {
   "product": "CC1(C)CC(O)C(=O)N1",
   "reaction_energy": -54,
   "barrier": 261,
   "error": 3
  },
  {
   "product": "C=C(C)CO/C(N)=C/O",
   "reaction_energy": 161,
   "barrier": 272,
   "error": 3,
   "type": "[3,3] sigmatropic shift"
  },
  {
   "product": "C[C@@H]1COC(=N)[C@H](O)C1",
   "reaction_energy": 44,
   "barrier": 304,
   "error": 3
  },
  {
   "product": "CC1(C)CC1(O)C(N)=O",
   "reaction_energy": 26,
   "barrier": 309,
   "error": 9
  },
  {
   "product": "C=C(C)CCO.N=C=O",
   "reaction_energy": 85,
   "barrier": 385,
   "error": 3,
   "type": "loss of isocyanic acid"
  }
 ]
}

---

{
 "reactant": "CSC(O)Cc1cccs1",
 "reactions_kj_mol": [
  {
   "product": "CS.O=CCc1cccs1",
   "reaction_energy": 64,
   "barrier": 205,
   "error": 3,
   "type": "loss of methanethiol"
  },
  {
   "product": "C=C1CC=CS1.CSC=O",
   "reaction_energy": 114,
   "barrier": 211,
   "error": 3
  },
  {
   "product": "CS[C@@H]1C[C@@H]2SC=C[C@H]2O1",
   "reaction_energy": 104,
   "barrier": 338,
   "error": 9
  },
  {
   "product": "CSC=O.Cc1cccs1",
   "reaction_energy": 27,
   "barrier": 347,
   "error": 9
  },
  {
   "product": "O[C@@H]1C[C@H]2C=C[C@H](CS1)S2",
   "reaction_energy": 270,
   "barrier": 364,
   "error": 3
  },
  {
   "product": "CSC(O)/C=C1/C=CCS1",
   "reaction_energy": 61,
   "barrier": 423,
   "error": 3,
   "type": "[1,5] hydrogen shift"
  }
 ]
}

---

{
 "reactant": "CC#CC(O)CCC#N",
 "reactions_kj_mol": [
  {
   "product": "C=CC#N.CC=C=CO",
   "reaction_energy": 119,
   "barrier": 240,
   "error": 3
  },
  {
   "product": "CC#CC1(O)CC[C]N1",
   "reaction_energy": 154,
   "barrier": 345,
   "error": 9
  },
  {
   "product": "C#CC.N#CCCC=O",
   "reaction_energy": 69,
   "barrier": 348,
   "error": 3
  },
  {
   "product": "CC#CC(O)CC=C=N",
   "reaction_energy": 118,
   "barrier": 398,
   "error": 3
  }
 ]
}

---

{
 "reactant": "N#CCCO",
 "reactions_kj_mol": [
  {
   "product": "C=C=N.C=O",
   "reaction_energy": 191,
   "barrier": 228,
   "error": 2,
   "type": "loss of formaldehyde"
  },
  {
   "product": "C=CC#N.O",
   "reaction_energy": 54,
   "barrier": 270,
   "error": 1,
   "type": "loss of water"
  },
  {
   "product": "C=C=NCO",
   "reaction_energy": 124,
   "barrier": 331,
   "error": 2,
   "type": "[1,3] shift of a group"
  },
  {
   "product": "N=C1CCO1",
   "reaction_energy": 59,
   "barrier": 341,
   "error": 2
  },
  {
   "product": "CC=O.[C-]#[NH+]",
   "reaction_energy": 138,
   "barrier": 375,
   "error": 2,
   "type": "loss of acetaldehyde"
  },
  {
   "product": "N=C=CCO",
   "reaction_energy": 113,
   "barrier": 389,
   "error": 1
  },
  {
   "product": "C=O.CC#N",
   "reaction_energy": 74,
   "barrier": 399,
   "error": 2,
   "type": "loss of formaldehyde"
  },
  {
   "product": "N#CCC=O.[H][H]",
   "reaction_energy": 119,
   "barrier": 403,
   "error": 1,
   "type": "loss of hydrogen"
  },
  {
   "product": "CC(O)C#N",
   "reaction_energy": 5,
   "barrier": 435,
   "error": 2
  }
 ]
}